Calculated reactions, lowest barriers found (gas phase, electronic energies; products apart; machine-learned potential, ±0.5 kcal/mol)

From CN1[C@H](Cl)[C@]1(F)S

| product | barrier (kcal/mol) | reaction energy (kcal/mol) | kind |
|---|---|---|---|
| CNC(Cl)C(F)=S | 34 | -21 |  |
| CN1C(=S)C1Cl.F | 42 | 8 | loss of hydrogen fluoride |
| C=NC(F)(S)CCl | 56 | -19 |  |
| CN1C(S)=C1Cl.F | 57 | 51 | loss of hydrogen fluoride |
| C/N=C(\S)C(F)Cl | 60 | -21 |  |
| CN(CCl)C(F)=S | 65 | -31 |  |